Lowest calculated barriers found (electronic energies, gas phase; products apart; closed-shell steps only)

CC(=O)C(C)CCNN

| product | barrier (kcal/mol) | reaction energy (kcal/mol) |
|---|---|---|
| CC(=O)C(C)CC=N.N | 71.2 ± 2.1 | -15.6 ± 0.6 |
| C=NN.CC(=O)C(C)C | 101.7 ± 0.6 | 12.8 ± 0.6 |